Calculated relative energies of isomers, kJ/mol (gas phase, electronic energies; best shapes found; from a machine-learned potential, ±3 kJ/mol)

| isomer | energy |
|---|---|
| C/[N+]([O-])=C/c1ccc(Cl)cc1 | 0 |
| CN1C=C2C=CC(Cl)=CC2O1 | 123 |
| C=[N+](O)[CH-]c1ccc(Cl)cc1 | 146 |
| CN(O)/C=C1\C=C=C(Cl)C=C1 | 311 |